Calculated reactions (gas phase, no zero-point energy; closed-shell steps only)

[BH3-]C(C#[O+])CP(C)C
1. BC(C=O)CP(C)C; barrier 8.3 ± 0.6 kcal/mol  ([1,3] hydrogen shift)
2. CP(C)CCC1=[O+][BH2-]1; barrier 21.3 ± 0.6 kcal/mol
3. BC(=C=O)CP(C)C.[H][H]; barrier 25.3 ± 0.6 kcal/mol  (loss of hydrogen)

CCCC(N)(CCC)CCF
1. CCCC(=CCF)CCC.N; barrier 66.2 ± 0.8 kcal/mol  (loss of ammonia)
2. CC/C=C(/CCC)CCF.N; barrier 75.0 ± 0.8 kcal/mol  (loss of ammonia)

CC#C/C=C/OCC
1. CC=C=C[C@H]1O[C@H]1C; barrier 86.1 ± 0.3 kcal/mol
2. C=CC#CC.CC=O; barrier 98.9 ± 0.4 kcal/mol  (loss of acetaldehyde)